Calculated relative energies of isomers, kcal/mol (electronic energies, gas phase; best shapes found; machine-learned potential)

CC1=CC(=N)CC=CO1 < CC1=C=C(N)CC=CO1 < CC#C[C@@]1(N)C[C@H]1C=O < C/C=C\OC(C)=C=C=N
0.0, 28.9 ± 0.6, 29.0 ± 0.6, 36.9 ± 0.6

C1=NCSSS1 < C1=NSSSC1 < C1C2SSSN12 < S=CCN=S=S < S=[SH]SC1C=N1
0.0, 2.8 ± 0.4, 19.6 ± 0.4, 27.4 ± 0.5, 58.9 ± 0.4

CC[C@@H]1OCC[C@H]1CO < CO[C@@H]1CCC[C@@H]1CO < OCC1CCCOCC1 < CO[C@@H]1CC[C@@H](CO)C1 < COCCC1CCOC1 < C=CC(CO)CCOC
0.0, 3.1 ± 0.4, 4.3 ± 0.4, 4.5 ± 0.4, 13.1 ± 0.4, 21.3 ± 0.4

C=CC(=O)C(C)=C=S < C=C1C(=S)O/C1=C/C < C=CC1=C(C)C(=S)O1
0.0, 11.2 ± 0.6, 15.5 ± 0.6

NC1(S)CCCN1 < NCCCNC=S < N[C@@H]1CCN[C@@H]1S < N[C@@H]1CC[NH2+][C@@H]1[S-] < N[C@@H]1[CH-]C[NH2+][C@@H]1S
0.0, 3.9 ± 0.5, 4.7 ± 0.5, 21.6 ± 0.5, 69.4 ± 0.5

CCC1(C)CCC(C)=N1 < C=C(CC)/N=C(/C)CC < C=CC(C)(CC)/N=C/C
0.0, 20.9 ± 0.6, 27.0 ± 0.6

C=C(F)C1(OP)CC(P)=NS1 < C=C(F)C(=O)CC(P)(P)N=S < FC1=C2CC(P)(P)N(O2)SC1
0.0, 29.3 ± 2.2, 63.4 ± 2.2

CC(=O)CC(CO)C(=O)O < O=C(O)[C@H]1CO[C@@H](CO)C1 ≈ O=CCCC(CO)C(=O)O < O=C(O)C(/C=C/CO)CO < O=C(O)[C@@H](CO)C[C@@H]1CO1
0.0, 10.1 ± 0.4, 10.1 ± 0.4, 21.2 ± 0.4, 30.6 ± 0.4

OCC(CCCl)c1ccncc1 < OC[C@@H]1C[C@@H](Cl)[C@H]2C=NC=C[C@H]12 < OCC(CCCl)C1=C=CN=CC1
0.0, 21.9 ± 0.8, 75.4 ± 0.9

CS(=O)CC(C=O)CO < CS(=O)C/C(=C/O)CO < [CH2-][S+]1CC(CO)C(O)O1 < C[S+](O)[CH-]C(C=O)CO < [CH2-][S+](O)CC(C=O)CO < C[S+]1[CH-]C(CO)C(O)O1
0.0, 8.5 ± 0.7, 20.7 ± 0.6, 28.4 ± 0.6, 31.4 ± 0.6, 34.1 ± 0.6